Calculated relative energies of isomers, kcal/mol (gas phase, electronic energies; best shapes found; ±0.7 kcal/mol)

isomer,energy
CC1=NCC(F)(C2CC2)O1,0.0
CC/C=C(F)/C=N/C(C)=O,4.5
CC(=O)N/C=C(/F)C1CC1,8.1
C/C(O)=N\C=C(\F)C1CC1,16.9
C=C(O)N/C=C(/F)C1CC1,33.2

isomer,energy
C=C1O[C@@H](S)[C@H](O)[C@@H]1C=O,0.0
C[C@@]1(C=C=O)OC[C@@H](S)O1,2.9
C/C(=C\C=O)OC(S)C=O,8.1

isomer,energy
CC[C@@]1(C)CCC[C@H]1C(=O)F,0.0
C/C=C(/C)CCC/C=C(\O)F,38.6
C=C(CC)CCC/C=C(/O)F,40.6

isomer,energy
CC1=C(C2CC2)CCC(O)O1,0.0
C=CC/C(=C/CCO)C(C)=O,3.9
CC(=O)/C(=C\CCO)C1CC1,8.7

isomer,energy
CC(=N)[C@@H](O)[C@@](C)(N)F,0.0
C/C(N)=C(\O)C(C)(N)F,3.3
C[C@](N)(F)[C@H]1O[C@@]1(C)N,10.1

isomer,energy
CC/C(F)=C1/CP(Cl)S1,0.0
CCC1(Cl)C(=S)CP1F,6.2
CCC1(F)C(S)=CP1Cl,12.2
CCC1(F)C(=S)CP1Cl,14.3